Easiest reactions found, calculated (electronic energies, gas phase; products apart; machine-learned potential, ±3 kJ/mol)

# COCC(=C=O)P(C)C

| product | barrier (kJ/mol) | reaction energy (kJ/mol) |
|---|---|---|
| C=C(C(=O)OC)P(C)C | 193 | -84 |
| C=C(C=O)P(C)C.C=O | 218 | +54 |
| C=PC.COCC#CO | 281 | +285 |
| C=O.CC(=C=O)P(C)C | 324 | +42 |
| COCC1=C(O)CP1C | 341 | +16 |
| CP(C)C1(C)COC1=O | 344 | -102 |